Calculated reactions, lowest barriers found (electronic energies, gas phase; reactants and products apart; closed-shell steps only)

From OC#COCC1CC1
1. C=C1CC1.O=C=CO; barrier 166 ± 1 kJ/mol   reaction energy -5 ± 2 kJ/mol
2. C=CCCC(O)=C=O; barrier 189 ± 1 kJ/mol   reaction energy -194 ± 1 kJ/mol
3. O/C=[C-]/[O+]=C\C1CC1; barrier 224 ± 1 kJ/mol   reaction energy 105 ± 1 kJ/mol  ([1,4] hydrogen shift)
4. O[C@H]1[C]OC[C@@H]2C[C@@H]21; barrier 271 ± 1 kJ/mol   reaction energy -19 ± 1 kJ/mol
5. C=CCCOC#CO; barrier 290 ± 8 kJ/mol   reaction energy -23 ± 1 kJ/mol
6. C=C(C)COC#CO; barrier 294 ± 8 kJ/mol   reaction energy -34 ± 1 kJ/mol
From C[C@H]1O[C@]1(C)S.O=C1C=PC1
1. C[C@H]1[C@H]2C(=O)CP2O[C@]1(C)S; barrier 100 ± 3 kJ/mol   reaction energy -256 ± 3 kJ/mol
From CCNOC(C)N=N
1. C/C=N\N.CCN=O; barrier 159 ± 3 kJ/mol   reaction energy 64 ± 2 kJ/mol
2. CC=O.CCN.N#N; barrier 163 ± 2 kJ/mol   reaction energy -318 ± 2 kJ/mol
3. CC(O)N=N.CC=N; barrier 236 ± 2 kJ/mol   reaction energy -104 ± 2 kJ/mol
4. C=CONCC.N=N; barrier 272 ± 3 kJ/mol   reaction energy 110 ± 2 kJ/mol
5. C=CN=N.CCNO; barrier 286 ± 2 kJ/mol   reaction energy 80 ± 2 kJ/mol
From COCC(=O)OC(=O)CS(C)(=O)=O
1. COCC(=O)OC(=O)C=S(C)(=O)O; barrier 248 ± 4 kJ/mol   reaction energy 124 ± 4 kJ/mol  ([1,3] hydrogen shift)
2. C=S(=O)(O)CC(=O)OC(=O)COC; barrier 274 ± 4 kJ/mol   reaction energy 196 ± 4 kJ/mol  ([1,3] hydrogen shift)
3. COCC(=O)O/C(O)=C\S(C)(=O)=O; barrier 290 ± 4 kJ/mol   reaction energy 68 ± 4 kJ/mol  ([1,3] hydrogen shift)
4. C=S1(=O)CC(O)(OC(=O)COC)O1; barrier 296 ± 4 kJ/mol   reaction energy 222 ± 4 kJ/mol
From CC1CCNCC1
1. CC1[CH-]C[NH2+]CC1; barrier 313 ± 2 kJ/mol   reaction energy 291 ± 2 kJ/mol  (hydrogen shift)
2. C=NCCC(C)C; barrier 458 ± 2 kJ/mol   reaction energy 69 ± 2 kJ/mol
From CS(=O)CC(=O)OC(=O)CC(=O)O
1. CS(=O)CC(=O)O.O=C=CC(=O)O; barrier 163 ± 4 kJ/mol   reaction energy 78 ± 4 kJ/mol
2. C=C(O)OC(=O)CS(C)=O.O=C=O; barrier 163 ± 4 kJ/mol   reaction energy 62 ± 4 kJ/mol  (loss of carbon dioxide)
3. CS(=O)C=C=O.O=C(O)CC(=O)O; barrier 169 ± 4 kJ/mol   reaction energy 110 ± 4 kJ/mol
4. C[S+](O)/C=C(\[O-])OC(=O)CC(=O)O; barrier 191 ± 4 kJ/mol   reaction energy 59 ± 4 kJ/mol  ([1,3] hydrogen shift)
5. C=C(O)OC(=O)CC(=O)O.C=S=O; barrier 208 ± 4 kJ/mol   reaction energy 139 ± 4 kJ/mol
6. [CH2-][S+](O)CC(=O)OC(=O)CC(=O)O; barrier 235 ± 4 kJ/mol   reaction energy 135 ± 4 kJ/mol  ([1,3] hydrogen shift)
7. CS(=O)CC(=O)O/C(O)=C/C(=O)O; barrier 296 ± 4 kJ/mol   reaction energy 28 ± 4 kJ/mol  ([1,3] hydrogen shift)
8. CC(=O)OC(=O)CS(C)=O.O=C=O; barrier 318 ± 4 kJ/mol   reaction energy -30 ± 4 kJ/mol  (loss of carbon dioxide)